Easiest reactions found, calculated (electronic energies, gas phase; reactants and products apart; closed-shell steps only)

COC1=CSCC(C)/C1=C/S

| product | barrier (kcal/mol) | reaction energy (kcal/mol) |
|---|---|---|
| COC1=C(C=S)C(C)CSC1 | 42.6 ± 0.8 | 0.8 ± 0.8 |
| COC1=CSC[C@H](C)[C@@H]1C=S | 71.4 ± 0.8 | 4.5 ± 0.8 |

* * *

C1=C[C@@H]2[C@H]1[C@@H]2c1cccs1

| product | barrier (kcal/mol) | reaction energy (kcal/mol) |
|---|---|---|
| C1=C[C@H]2C(=C[C@H]3C=C[C@H]32)S1 | 27.9 ± 0.7 | -11.9 ± 0.7 |
| C1=CC(c2cccs2)C=C1 | 28.0 ± 2.2 | -45.5 ± 0.7 |
| C1=C/C(=C/c2cccs2)C1 | 51.3 ± 2.1 | -23.6 ± 0.7 |

* * *

NC(=O)CC(=O)/C=C(\O)c1ccncc1

| product | barrier (kcal/mol) | reaction energy (kcal/mol) |
|---|---|---|
| NC(=O)C/C(O)=C/C(=O)c1ccncc1 | 3.4 ± 1.1 | 0.8 ± 1.1 |

* * *

CCC(=O)[C@H]1[C@@H](N)[C@H]1O

| product | barrier (kcal/mol) | reaction energy (kcal/mol) |
|---|---|---|
| CC/C(O)=C/C(O)C=N | 27.1 ± 0.6 | -0.8 ± 0.6 |

* * *

C/C=C(\Cl)C1(C)CCO1

| product | barrier (kcal/mol) | reaction energy (kcal/mol) |
|---|---|---|
| C=C(C)/C(Cl)=C/C.C=O | 52.6 ± 2.1 | 11.9 ± 0.6 |
| CC1=C(Cl)C(C)OCC1 | 54.9 ± 2.1 | -19.8 ± 0.6 |
| C/C=C(\Cl)C(C)=O.C=C | 71.1 ± 0.6 | 4.8 ± 0.6 |
| C/C=C1/CCOC1(C)Cl | 79.1 ± 0.6 | -19.4 ± 0.6 |

* * *

C/C=C(\O)C(=O)C(=O)CC

| product | barrier (kcal/mol) | reaction energy (kcal/mol) |
|---|---|---|
| CCC(=O)[C@]1(O)C(=O)[C@H]1C | 36.3 ± 0.4 | 28.9 ± 0.4 |
| CCC(=O)C(=O)C(=O)CC | 77.1 ± 0.4 | 1.5 ± 0.4 |

* * *

CC(C)(N)[C@H](CO)[C@@H](S)Br

| product | barrier (kcal/mol) | reaction energy (kcal/mol) |
|---|---|---|
| Br.CC(C)(N)C(C=S)CO | 33.7 ± 0.7 | 13.7 ± 0.7 |
| C=C(C(S)Br)C(C)(C)N.O | 68.4 ± 0.7 | 10.0 ± 0.7 |
| C=C(C)[C@H](CO)[C@@H](S)Br.N | 72.5 ± 0.7 | 15.9 ± 0.7 |
| C=O.CC(C)(N)CC(S)Br | 92.7 ± 0.7 | 17.7 ± 0.7 |

* * *

S=COC1C=CC1

| product | barrier (kcal/mol) | reaction energy (kcal/mol) |
|---|---|---|
| C=C/C=C/OC=S | 33.8 ± 0.5 | -9.1 ± 0.5 |
| O=CSC1C=CC1 | 36.5 ± 0.5 | -9.9 ± 0.5 |
| C1=C[C@@H]2OCS[C@H]12 | 40.5 ± 0.5 | -6.3 ± 0.5 |
| C1=CCC1.O=C=S | 43.9 ± 0.5 | -19.5 ± 0.5 |

* * *

C=CC1NC1=S.NC(Cl)=C=O

| product | barrier (kcal/mol) | reaction energy (kcal/mol) |
|---|---|---|
| C=CC1N=C1S/C(O)=C(\N)Cl | 10.4 ± 0.8 | -25.3 ± 0.8 |

* * *

CC(=O)/C=C(/O)OC(F)(F)F

| product | barrier (kcal/mol) | reaction energy (kcal/mol) |
|---|---|---|
| CC(=O)C=C=O.OC(F)(F)F | 47.0 ± 0.8 | 1.3 ± 0.8 |
| CC(=O)CC(=O)OC(F)(F)F | 50.1 ± 0.8 | -20.1 ± 0.8 |
| C/C(=C/C(=O)O)OC(F)(F)F | 61.2 ± 0.8 | -14.8 ± 0.8 |
| CC(=O)C(C(=O)O)C(F)(F)F | 76.2 ± 0.8 | -24.4 ± 0.8 |

* * *

O=C(O)CCC(=O)/C=C(\O)c1ccncc1

| product | barrier (kcal/mol) | reaction energy (kcal/mol) |
|---|---|---|
| O=C(O)CC/C(O)=C/C(=O)c1ccncc1 | 5.6 ± 1.1 | 1.4 ± 1.1 |

* * *

C/C=C(\C)C(F)CC

| product | barrier (kcal/mol) | reaction energy (kcal/mol) |
|---|---|---|
| C/C=C/C(C)=C/C.F | 57.0 ± 0.6 | 10.0 ± 0.6 |
| CC/C=C(\C)C(C)F | 59.6 ± 0.6 | 0.2 ± 0.6 |
| C=C.CC/C(C)=C/F | 62.7 ± 0.6 | 29.1 ± 0.6 |